Addition, calculated barrier and reaction energy (electronic energies, gas phase; relative to separate molecules; closed-shell steps only; ±4 kJ/mol)

barrier, reaction energy in kJ/mol
- CN(C)CC=O.N/C(O)=C1\NO1 → CN(C)C[C@H](O)[C@@]1(C(=N)O)NO1: 33, -206
- CC#CN=C=O.O=C1SNC1=S → CC#C/N=C(/O)SC1=NSC1=O: 52, 0
- CONCCN.O=CC1=C(Br)C1 → CONCCNC1(Br)C/C1=C/O: 62, -132
- CO/C(Br)=C/O.OC1=NNC1 → CO[C@](Br)(C=O)[C@@]1(O)CNN1: 78, -94
- C/C=N\C(=O)F.Cc1n[nH]oc1=O → CCN(C(=O)F)C1(C)N=NOC1=O: 173, -98
- CCC(=N)NO.N=C([SiH3])CO → CCC(NO)NN/C([SiH3])=C\O: 212, 47